Isomers, calculated energies in kJ/mol (electronic energies, gas phase; best shapes found; machine-learned potential)

isomer,energy
C=N/C=C(C)\C(C=S)=N\O,0
C[C@@]12C=NC[C@]1(C=S)N2O,4 ± 3
C=N/C=C(C)\C(=C\S)N=O,47 ± 3

isomer,energy
CSC(Cl)CCC(F)F,0
CC(CCC(F)F)SCl,4 ± 3
CSCC(Cl)CC(F)F,5 ± 3
C[S+](Cl)[CH-]CCC(F)F,121 ± 3

isomer,energy
O[C@@H]1CC[C@@H](Cl)S1,0
O[C@@H]1CC[C@H](Cl)S1,4 ± 2
O=CCCC(S)Cl,48 ± 2

isomer,energy
C[C@@]1(Cl)OC[C@H](F)[C@@H]1CN,0
C=C(Cl)[C@@H](CN)[C@@H](F)CO,68 ± 3
C[C@@]1(Cl)NC[C@H]1[C@@H](F)CO,77 ± 3

isomer,energy
CC(=O)NC(Cl)CCCCl,0
CC(=N)OC(Cl)CCCCl,74 ± 3
C=C(O)NC(Cl)CCCCl,100 ± 3

isomer,energy
N#CC1CSS1=O,0
N#CC1CSOS1,43 ± 2
N#CC(C=S)[SH]=O,94 ± 2
C/C(C#N)=[S+]\O[S-],218 ± 9

isomer,energy
C[SiH2]/[O+]=C(\O)COC(C)=O,0
CC(=O)OCC1OC[SiH2][OH+]1,164 ± 3
CC(=O)OC/C(O)=[O+]/C[SiH3],195 ± 3
C/C(O)=[O+]/CC(=O)OC[SiH3],201 ± 3

isomer,energy
CCOC(=N)C=C=C(C)Cl,0
C=C(Cl)C#CC(N)OCC,83 ± 3
CCOC1NC1=C=C(C)Cl,167 ± 3

isomer,energy
CCC(C)/C(N)=C/F,0
CCC(C)/C(N)=C\F,14 ± 2
C[C@@H]1[C@H](C)[C@@]1(N)CF,38 ± 2

isomer,energy
[O-]/C(O)=C1/COC(CF)C1,0
C=C(CC([O-])CF)C(=O)O,32 ± 3
C=C([CH-]C(O)CF)C(=O)O,57 ± 3
[CH-]=C(CC(O)CF)C(=O)O,83 ± 3
C=C(CC(O)[CH-]F)C(=O)O,161 ± 3
C=C(C[C-](O)CF)C(=O)O,175 ± 3